Calculated barriers (gas phase, electronic energies; relative to separate molecules; closed-shell steps only; machine-learned potential)

Reactant: N=C=NC1CC=C2C(=O)CN21
Product: N=C1N=CCC1C1=NCC1=O
Barrier: 116 ± 3 kJ/mol

Reactant: N=C=NC1CC=C2C(=O)CN21
Product: C=CC12C(=N)N=CN1CC2=O
Barrier: 233 ± 3 kJ/mol

Reactant: N=C=NC1CC=C2C(=O)CN21
Product: N=C/N=C\C=C/C1=NCC1=O
Barrier: 236 ± 3 kJ/mol

Reactant: N=C=NC1CC=C2C(=O)CN21
Product: N=C/N=C/C/C=C1\N=CC1=O
Barrier: 238 ± 3 kJ/mol

Reactant: C=C(Cl)C[C@H]1C[C@@H](N)C1
Product: C=CCC(=C)Cl.C=CN
Barrier: 288 ± 9 kJ/mol

Reactant: C=C(Cl)C[C@H]1C[C@@H](N)C1
Product: C=C(Cl)CC1C=CC1.N
Barrier: 304 ± 3 kJ/mol

Reactant: C=C(Cl)C[C@H]1C[C@@H](N)C1
Product: C=C(Cl)CC(C)CC=N
Barrier: 369 ± 3 kJ/mol

Reactant: BrC1=NCCO1.CSC(N)(O)F
Product: CS[C@@](O)(F)N[C@]1(Br)NCCO1
Barrier: 225 ± 4 kJ/mol